Lowest calculated barriers found (electronic energies, gas phase; products apart; closed-shell steps only; machine-learned potential)

# C[BH2-]OC1=[NH+]C(=O)C=C1C1CC1
- CBOC1NC(=O)C=C1C1CC1: barrier 17.9 ± 0.8 kcal/mol   ΔE = -25.8 ± 0.8 kcal/mol  ([1,3] hydrogen shift)
- C=C/C=C1\CC(=O)[NH+]=C1O[BH2-]C: barrier 67.1 ± 0.8 kcal/mol   ΔE = -11.6 ± 0.8 kcal/mol
- BC.O=C=NC(=O)/C=C/C1CC1: barrier 112.1 ± 0.9 kcal/mol   ΔE = 33.8 ± 0.8 kcal/mol
# CP[C@H](C)[C@H](N)C1COC1
- C=C[C@@H](N)[C@@H](C)PC.C=O: barrier 70.7 ± 0.7 kcal/mol   ΔE = 9.7 ± 0.7 kcal/mol  (retro-[2+2] cycloaddition)
- CP[C@H](C)[C@H](N)[C-]1C[OH+]C1: barrier 87.4 ± 0.7 kcal/mol   ΔE = 84.0 ± 0.7 kcal/mol  (hydrogen shift)
- C=C(CO)[C@@H](N)[C@@H](C)PC: barrier 88.5 ± 0.7 kcal/mol   ΔE = -10.7 ± 0.7 kcal/mol
- CCPC.N=CC1COC1: barrier 100.6 ± 0.7 kcal/mol   ΔE = 19.0 ± 0.7 kcal/mol
# O[C@H]1[C@H](Cl)CP1Cl
- Cl.O=CC1CP1Cl: barrier 40.7 ± 0.6 kcal/mol   ΔE = 10.0 ± 0.5 kcal/mol  (loss of hydrogen chloride)
- O[C@@H](Cl)[C@@H]1CP1Cl: barrier 43.2 ± 0.5 kcal/mol   ΔE = 2.1 ± 0.5 kcal/mol
- Cl.O[C@@H]1P=C[C@H]1Cl: barrier 63.3 ± 0.5 kcal/mol   ΔE = 41.0 ± 0.5 kcal/mol  (loss of hydrogen chloride)
- O=CC(Cl)CPCl: barrier 73.2 ± 2.1 kcal/mol   ΔE = 2.2 ± 0.5 kcal/mol
- OP(Cl)[C@@H]1C[C@H]1Cl: barrier 85.1 ± 0.5 kcal/mol   ΔE = -8.9 ± 0.5 kcal/mol